Easiest reactions found, calculated (electronic energies, gas phase; reactants and products apart; closed-shell steps only; ±0.018 eV)

Start: N.N#CCCF

| product | reaction energy (eV) | barrier (eV) |
|---|---|---|
| N=C(N)CCF | -0.46 | 2.38 |
| F.N#CCCN | -0.18 | 3.01 |

Start: FCC(F)F.N

| product | reaction energy (eV) | barrier (eV) |
|---|---|---|
| F.NCC(F)F | -0.28 | 2.85 |
| F.NC(F)CF | -0.24 | 2.87 |